Loss of ketene: 6 computed examples (electronic energies, gas phase; products apart; closed-shell steps only)

(reaction energy, barrier; eV)
- CC(=O)OC=C(C1CC1)C1CC1 → C=C=O.O=CC(C1CC1)C1CC1: 1.38 ± 0.02, 2.92 ± 0.02
- CC(=O)O/C=C/C1CC1 → C=C=O.O=CCC1CC1: 1.27 ± 0.02, 2.95 ± 0.02
- CC(=O)C/C(=C/C=O)C1CC1 → C=C(CC=O)C1CC1.C=C=O: 1.33 ± 0.02, 2.81 ± 0.02
- C=C=CSCC(=O)Cl → C=C(Cl)C=S.C=C=O: 0.70 ± 0.02, 2.74 ± 0.02
- C/C=C(\OC(C)=O)C1CC1 → C/C=C(\O)C1CC1.C=C=O: 1.51 ± 0.02, 3.19 ± 0.02
- CC(=O)C/C=C(\B(O)O)C1CC1 → C=C=O.C=CC(B(O)O)C1CC1: 1.44 ± 0.04, 3.25 ± 0.04